Calculated reaction energies (electronic energies, gas phase; reactants and products apart; closed-shell steps only)

{"reactant": "C/C(=N/C(=O)C1NN1)PO", "reactions_kj_mol": [{"product": "CC1=NC(O)(C2NN2)OP1", "reaction_energy": -25, "error": 3}, {"product": "C1=NN1.CC(N=C=O)PO", "reaction_energy": 126, "error": 3}]}
{"reactant": "C/N=C(\\C)C(O)C(C)=O", "reactions_kj_mol": [{"product": "CN/C(C)=C(/O)C(C)=O", "reaction_energy": -2, "error": 3, "type": "[1,3] hydrogen shift"}, {"product": "C=C(O)C(O)/C(C)=N/C", "reaction_energy": 54, "error": 3, "type": "[1,3] hydrogen shift"}, {"product": "C/C=N\\C.CC(=O)C=O", "reaction_energy": 113, "error": 3}, {"product": "C/N=C(\\C)C=O.CC=O", "reaction_energy": 93, "error": 3, "type": "loss of acetaldehyde"}]}
{"reactant": "COC#CBr.[SiH3]P1CCC1", "reactions_kj_mol": [{"product": "CO[C]C(Br)[SiH2]P1CCC1", "reaction_energy": -117, "error": 3, "type": "addition"}, {"product": "CO/C=C(\\Br)[SiH2]P1CCC1", "reaction_energy": -275, "error": 3, "type": "addition"}, {"product": "CO/C=C(/Br)[SiH2]P1CCC1", "reaction_energy": -266, "error": 3, "type": "addition"}]}
{"reactant": "BC(C)(N)/C(=C\\C)NCN", "reactions_kj_mol": [{"product": "BC(C)(N)C(=N)CC.C=N", "reaction_energy": 62, "error": 3}]}
{"reactant": "CSCC(C)CSC", "reactions_kj_mol": [{"product": "C=S.CSCC(C)C", "reaction_energy": 105, "error": 2}, {"product": "C=C(C)CSC.CS", "reaction_energy": 83, "error": 2, "type": "loss of methanethiol"}]}
{"reactant": "O=CC1C=CCCS1", "reactions_kj_mol": [{"product": "O/C=C\\C=C/CC=S", "reaction_energy": 98, "error": 2}, {"product": "O=C/C=C/C=C\\CS", "reaction_energy": 54, "error": 2}, {"product": "C1=CCSC=C1.C=O", "reaction_energy": 109, "error": 2, "type": "loss of formaldehyde"}, {"product": "O/C=C1\\C=CCCS1", "reaction_energy": 13, "error": 2, "type": "[1,3] hydrogen shift"}, {"product": "C=C/C=C\\C(S)C=O", "reaction_energy": 78, "error": 2}, {"product": "O[C@@H]1[C@@H]2C=C[C@H]1CS2", "reaction_energy": 0, "error": 2}]}
{"reactant": "CC1CC(=O)C(=C=O)N1O", "reactions_kj_mol": [{"product": "CC1CC(=O)C(C(=O)O)=N1", "reaction_energy": -243, "error": 3, "type": "[1,3] shift of a group"}, {"product": "CC1=NC(=C=O)C(=O)C1.O", "reaction_energy": -139, "error": 3, "type": "loss of water"}, {"product": "CC(CC(=O)C#CO)N=O", "reaction_energy": 190, "error": 3}, {"product": "CC(CC(=O)C=C=O)N=O", "reaction_energy": 38, "error": 3}, {"product": "CC(C=C=O)N(O)C=C=O", "reaction_energy": 123, "error": 3}, {"product": "CCCC(=O)C(=C=O)N=O", "reaction_energy": 43, "error": 3}]}
{"reactant": "NCC1(F)CCC1", "reactions_kj_mol": [{"product": "F.NCC1=CCC1", "reaction_energy": 90, "error": 2, "type": "loss of hydrogen fluoride"}, {"product": "F.NC=C1CCC1", "reaction_energy": 69, "error": 2, "type": "loss of hydrogen fluoride"}, {"product": "C=C.C=C(F)CN", "reaction_energy": 109, "error": 2, "type": "retro-[2+2] cycloaddition"}, {"product": "F.NC[C@]12C[C@H]1C2", "reaction_energy": 162, "error": 2, "type": "loss of hydrogen fluoride"}]}
{"reactant": "C=NCC#CC.OC1C=C1CCl", "reactions_kj_mol": [{"product": "C=C=C(CN=C)[C@@H]1[C@@H](O)[C@H]1CCl", "reaction_energy": -191, "error": 4, "type": "addition"}, {"product": "C=NC/C(=C\\C)[C@@H]1/C(=C/Cl)[C@@H]1O", "reaction_energy": -197, "error": 4, "type": "addition"}]}
{"reactant": "CC(=C=CO)OCCO", "reactions_kj_mol": [{"product": "CC#CC=O.OCCO", "reaction_energy": 43, "error": 2}, {"product": "C/C(=C\\C=O)OCCO", "reaction_energy": -110, "error": 2, "type": "[1,3] hydrogen shift"}, {"product": "CC1(/C=C/O)OCCO1", "reaction_energy": -116, "error": 2}, {"product": "C=CO.CC(=O)/C=C/O", "reaction_energy": -71, "error": 2}, {"product": "CC#CCO.O=CCO", "reaction_energy": 41, "error": 2}, {"product": "C=O.COC(C)=C=CO", "reaction_energy": 81, "error": 2, "type": "loss of formaldehyde"}]}
{"reactant": "C#CC/C=C/C(C)CC", "reactions_kj_mol": [{"product": "C=C1CC1/C=C(/C)CC", "reaction_energy": 12, "error": 2}, {"product": "C#CCC/C=C\\C.C=C", "reaction_energy": 114, "error": 2, "type": "loss of ethylene"}, {"product": "CCC(C)C1C=CC=C1", "reaction_energy": -134, "error": 2}, {"product": "CCC(C)/C=C/C1C=C1", "reaction_energy": 83, "error": 2}, {"product": "C=C1CC=C1C(C)CC", "reaction_energy": -35, "error": 2}]}
{"reactant": "FC1=COC2=C1C2.N#CCCS", "reactions_kj_mol": [{"product": "N=C(CCS)C12C=C1OC=C2F", "reaction_energy": -19, "error": 4, "type": "addition"}, {"product": "N=C(CCS)C1=C(F)C2=C(C2)O1", "reaction_energy": -46, "error": 4, "type": "addition"}]}